Computed activation energies (gas phase, no zero-point energy)

Start: C=C1[C@@H]2P1CCN[C@@]2(C)N

| product | barrier (kcal/mol) |
|---|---|
| CC1(N)C=C2CP2CCN1 | 39 ± 2 |
| C=C1C(C(C)=N)P1CCN | 56 ± 1 |
| C=C[C@@H]1P=CCN[C@@]1(C)N | 65 ± 2 |
| C=C1CP1CCNC(C)=N | 66 ± 1 |
| C.C=C1C2C(N)=NCCP12 | 90 ± 1 |

Start: CC(=O)C/C=C/C(C)(N)[O-]

| product | barrier (kcal/mol) |
|---|---|
| CC(=O)C[CH-]C(N)C(C)=O | 27 ± 1 |
| C.CC(=O)C/C=C/C(=N)[O-] | 38 ± 1 |

Start: CNC1(CBr)CN1

| product | barrier (kcal/mol) |
|---|---|
| [CH2-]/[NH+]=C(\CBr)NC | 42 ± 1 |
| [CH2-]/[NH+]=C(/CBr)NC | 48 ± 1 |
| C/N=C(/CN)CBr | 48 ± 1 |
| CNC(C=N)CBr | 55 ± 2 |
| C/N=C(/CBr)NC | 68 ± 1 |
| C[NH2+]C1(CBr)[CH-]N1 | 74 ± 1 |
| CNCC(=N)CBr | 81 ± 2 |
| C/N=C1\CN1.CBr | 89 ± 1 |

Start: C#CC(C)C#C/N=C(/N)C=C

| product | barrier (kcal/mol) |
|---|---|
| C#CC(C)C1=C=NC(N)=CC1 | 35 ± 1 |

Start: NC(N)(F)C1CS1

| product | barrier (kcal/mol) |
|---|---|
| F.N=C(N)C1CS1 | 29 ± 1 |
| NC(N)(F)/C=C/S | 62 ± 2 |
| C=C(S)C(N)(N)F | 63 ± 2 |
| NC1(N)CSC1F | 68 ± 1 |

Start: CCOC(Br)=C=S

| product | barrier (kcal/mol) |
|---|---|
| C=C.O=C(Br)C=S | 39 ± 1 |
| Br[C@@]12OCC[C@@H]1S2 | 51 ± 1 |
| CC=O.SC#CBr | 56 ± 1 |